Computed reactions, easiest found (electronic energies, gas phase; relative to separate molecules; closed-shell steps only)

# O[C@@H]1CO[C@@H]2NO[C@]12O

| product | reaction energy (eV) | barrier (eV) | kind |
|---|---|---|---|
| O=C1[C@H](O)CO[C@@H]1NO | -0.40 ± 0.03 | 1.78 ± 0.03 |  |
| N=COCC(O)C(=O)O | -2.57 ± 0.03 | 1.82 ± 0.09 |  |
| OC[C@@H](O)[C@]1(O)C=NO1 | 0.13 ± 0.03 | 2.61 ± 0.03 |  |
| O=C1ONC1OCCO | 0.02 ± 0.03 | 3.52 ± 0.03 |  |
| O=C1ONCOCC1O | -0.79 ± 0.03 | 3.52 ± 0.03 |  |

---

# BN=C=O.CN/N=C/CS

| product | reaction energy (eV) | barrier (eV) | kind |
|---|---|---|---|
| BNC(=O)C(CS)/N=N/C | -0.76 ± 0.03 | 1.14 ± 0.03 | addition |
| B/N=C(\O)N(C)/N=C/CS | -0.36 ± 0.03 | 1.59 ± 0.03 | addition |
| [BH2-]=N/C(O)=[S+]\C/C=N/NC | -0.16 ± 0.03 | 1.88 ± 0.03 | addition |
| B/N=C(\O)C(CS)/N=N\C | 0.29 ± 0.03 | 2.33 ± 0.03 | addition |